Computed reactions, easiest found (gas phase, electronic energies; relative to separate molecules; closed-shell steps only; ±0.8 kcal/mol)

N/C=C(\F)S.NOCC(O)O

| product | barrier (kcal/mol) | reaction energy (kcal/mol) | kind |
|---|---|---|---|
| NOC[C@@H](O)O[C@@H](N)[C@H](F)S | 41.7 | -16.6 | addition |
| N[C@@H](NOCC(O)O)[C@@H](F)S | 50.3 | -18.3 | addition |